Easiest reactions found, calculated (gas phase, no zero-point energy; relative to separate molecules; products apart, ions in contact; closed-shell steps only)

# CN1SC1=O
* CN=S.[C-]#[O+], activation energy 141 ± 1 kJ/mol; energy change 50 ± 9 kJ/mol
* C=NC(O)=S, activation energy 225 ± 1 kJ/mol; energy change -76 ± 1 kJ/mol


# CC1NO1.ClC1OCSS1
* CC=N.O=S1SCOC1Cl, activation energy 129 ± 3 kJ/mol; energy change -123 ± 3 kJ/mol
* CC(N)[O-].ClC1=[S+]SCO1, activation energy 186 ± 9 kJ/mol; energy change 82 ± 9 kJ/mol


# O=C=C(O)C(=O)OCS
* C=S.O=C=C(O)C(=O)O, activation energy 125 ± 3 kJ/mol; energy change 75 ± 3 kJ/mol
* O=C1OCSC(=O)C1O, activation energy 159 ± 3 kJ/mol; energy change -96 ± 3 kJ/mol
* O=C=C(O)C1(O)OCS1, activation energy 194 ± 3 kJ/mol; energy change 108 ± 3 kJ/mol
* C=O.O=C=C(O)C(=O)S, activation energy 263 ± 3 kJ/mol; energy change 105 ± 3 kJ/mol


# C[BH2-]O/C(CC1CCC1)=[S+]\C
* CBOC(CC1CCC1)SC, activation energy 72 ± 3 kJ/mol; energy change -128 ± 3 kJ/mol
* BOC(C)(CC1CCC1)SC, activation energy 157 ± 3 kJ/mol; energy change -81 ± 3 kJ/mol
* C=S.C[BH2-]/[O+]=C\CC1CCC1, activation energy 544 ± 3 kJ/mol; energy change 174 ± 3 kJ/mol


# C#CB(OCC)C(=N)NC
* C#C[BH-](/[O+]=C/C)C(=N)NC, activation energy 260 ± 3 kJ/mol; energy change 158 ± 3 kJ/mol
* C#CB(C#N)OCC.CN, activation energy 267 ± 3 kJ/mol; energy change 40 ± 3 kJ/mol
* C#CB(O)C(=N)NC.C=C, activation energy 312 ± 3 kJ/mol; energy change 59 ± 3 kJ/mol
* C=C1N=C(NC)B1OCC, activation energy 345 ± 3 kJ/mol; energy change 9 ± 3 kJ/mol
* C=C1B(OCC)C(=N)N1C, activation energy 364 ± 4 kJ/mol; energy change -3 ± 3 kJ/mol


# C[C@@]1(Cl)NCC[C@](N)(Cl)O1
* CC1=NCCC(N)(Cl)O1.Cl, activation energy 51 ± 3 kJ/mol; energy change 21 ± 3 kJ/mol
* CC1(Cl)NCCC(=N)O1.Cl, activation energy 67 ± 3 kJ/mol; energy change 49 ± 3 kJ/mol
* CC(O)(Cl)NCCC(=N)Cl, activation energy 216 ± 3 kJ/mol; energy change 30 ± 3 kJ/mol


# C#CCCCN(C)N(C)CC
* C=C=C.C=CN(C)N(C)CC, activation energy 253 ± 3 kJ/mol; energy change 80 ± 3 kJ/mol
* C=C1CC1CN(C)N(C)CC, activation energy 360 ± 9 kJ/mol; energy change 20 ± 3 kJ/mol


# C=C(Br)C(C)(C)CC
* C=C.CC(C)=C(C)Br, activation energy 240 ± 2 kJ/mol; energy change 102 ± 2 kJ/mol


# C=C=C1CC(N)(N)O1
* C=CC(=O)CC(=N)N, activation energy 65 ± 2 kJ/mol; energy change -163 ± 2 kJ/mol
* C=C=C(O)CC(=N)N, activation energy 68 ± 2 kJ/mol; energy change -63 ± 2 kJ/mol


# C=C(O)C/C(O)=C/C
* C=C(C)O.CC=C=O, activation energy 153 ± 1 kJ/mol; energy change 78 ± 1 kJ/mol
* C=C(O)CC.C=C=O, activation energy 160 ± 1 kJ/mol; energy change 75 ± 1 kJ/mol
* C/C=C(\O)CC(C)=O, activation energy 261 ± 2 kJ/mol; energy change -52 ± 1 kJ/mol
* C=C(O)CC(=O)CC, activation energy 264 ± 1 kJ/mol; energy change -46 ± 1 kJ/mol
* C=C=C/C(O)=C/C.O, activation energy 335 ± 1 kJ/mol; energy change 112 ± 1 kJ/mol


# O[C@@H]1CC=C[C@@H]1Cl
* Cl.OC1C=CC=C1, activation energy 195 ± 2 kJ/mol; energy change 86 ± 2 kJ/mol
* O[C@H]1C=C[C@@H](Cl)C1, activation energy 228 ± 2 kJ/mol; energy change 1 ± 2 kJ/mol
* O[C@@H]1C[C@@H]2[C@H](Cl)[C@@H]21, activation energy 252 ± 9 kJ/mol; energy change 138 ± 2 kJ/mol
* O=CCC/C=C/Cl, activation energy 301 ± 2 kJ/mol; energy change 43 ± 2 kJ/mol
* ClC1C=CC=C1.O, activation energy 307 ± 2 kJ/mol; energy change 58 ± 2 kJ/mol
* C=CCC(Cl)C=O, activation energy 309 ± 2 kJ/mol; energy change 48 ± 2 kJ/mol
* O=CC/C=C\CCl, activation energy 372 ± 2 kJ/mol; energy change 49 ± 2 kJ/mol
* C/C=C\C(Cl)C=O, activation energy 376 ± 2 kJ/mol; energy change 47 ± 2 kJ/mol


# CON1[C@@H](Cl)[C@]1(C)OC
* CON(C)C(Cl)C(C)=O, activation energy 293 ± 3 kJ/mol; energy change -118 ± 3 kJ/mol